[R]C1C=CCC1 with methoxide (hydrogen transfer between molecules): calculated barriers for 8 substituents R (gas phase, no zero-point energy; relative to the pair in contact; products in contact; lowest routes found; machine-learned potential)

R = 2-furyl: C1=CC(c2ccco2)CC1.C[O-] → C1=CC(c2ccco2)C[CH-]1.CO

| R | barrier (kcal/mol) | reaction energy (kcal/mol) |
|---|---|---|
| 2-thienyl | 14.3 ± 0.8 | +10.2 ± 0.9 |
| 4-methoxyphenyl | 11.5 ± 0.6 | +7.8 ± 0.6 |
| amino | 6.8 ± 0.6 | +5.3 ± 0.6 |
| ethyl | 9.3 ± 0.4 | +6.4 ± 0.4 |
| ethynyl | 11.4 ± 0.4 | +8.6 ± 0.4 |
| dimethylamino | 8.6 ± 0.7 | +7.5 ± 0.7 |
| 2-furyl | 13.7 ± 0.5 | +10.6 ± 0.6 |
| chloromethyl | 11.0 ± 0.6 | +7.8 ± 0.6 |